Lowest calculated barriers found (electronic energies, gas phase; products apart; closed-shell steps only; from a machine-learned potential)

reaction, barrier, reaction energy (kcal/mol)
C[SiH2]/N=C/SC>>CS.[C-]#[N+][SiH2]C,58.8 ± 0.4,+18.2 ± 0.4
C[SiH2]/N=C/SC>>C[SiH-]/[NH+]=C/SC,71.5 ± 0.4,+40.6 ± 0.5
C[SiH2]/N=C/SC>>C.C[SiH2]N=C=S,87.0 ± 2.1,-12.7 ± 0.4
C[SiH2]/N=C/SC>>CSC#N.C[SiH3],88.9 ± 0.5,+31.2 ± 0.4
C[SiH2]/N=C/SC>>C=N[SiH2]C.C=S,118.9 ± 0.4,+40.1 ± 0.4